Easiest calculated reactions found for C#CCCCCl, by partner (gas phase, no zero-point energy; relative to the pair in contact; products in contact; ±0.6 kcal/mol)

barrier and reaction energy in kcal/mol
acetaldehyde enolate → C#CCCCOC=C.[Cl-]   14.9   -23.7
methoxide → CO.[CH-]=C=CCCCl   5.8   1.7
borohydride → B.C#CCCC.[Cl-]   19.4   -11.5
cyanomethanide → C#CCCCCC#N.[Cl-]   9.9   -46.5
fluoride → C#CCCCF.[Cl-]   9.3   -22.8
methaniminium → NC[C+]1CCC(Cl)C1   24.8   -28.8